Loss of hydrogen fluoride: 10 computed examples (gas phase, no zero-point energy; products apart; closed-shell steps only; from a machine-learned potential, ±0.6 kcal/mol)

(barrier, reaction energy; kcal/mol)
C/C(F)=C/CO>>C=C=CCO.F  72  +28
FC1(CCl)CNC=N1>>ClCC1=NC=NC1.F  57  +12
CN[C@@](O)(F)[C@@H](C)F>>C/N=C(\O)C(C)F.F  35  +13
CC(C)(O)CCC(N)(F)CS>>CC(C)(O)CCC(=N)CS.F  45  +18
CC(N)(F)C(=N)P>>C=C(N)C(=N)P.F  42  +18
C#C[C@@H]1CC=C(C)[C@H]1F>>C#CC1=CC(C)=CC1.F  53  +5
C#CNC(C)(F)C(C)(C)C>>C#CNC(=C)C(C)(C)C.F  45  +18
CCC/C(=C(/C)O)C(O)(F)Br>>CCC/C(C(=O)Br)=C(/C)O.F  39  -3
C#CNC(C)(F)C(C)(C)C>>C#C/N=C(\C)C(C)(C)C.F  44  +11
CCC(F)(CF)C(=N)Cl>>CC/C(=C\F)C(=N)Cl.F  70  +10